Ring closure (ring of 6), calculated (gas phase, electronic energies; closed-shell steps only; machine-learned potential)

reaction energy in kcal/mol
C=[N+](C)CNC(C)=O → CC1=[NH+]CN(C)CO1: -1 ± 1
C=NSCN=S → C1N=[S+]C[N-]S1: 2 ± 2
C=[N+](C)COC(C)=O → CC1=[O+]CN(C)CO1: 6 ± 1
C=[N+](C)COc1ccccc1 → CN1C[O+]=C2C=CC=CC2C1: 8 ± 1
C=C/C=[NH+]\C(C)=O → CC1=[NH+]C=CCO1: -12 ± 1
C=C([SiH3])N=C=C=C(C)F → CC1(F)C#CN=C([SiH3])C1: 25 ± 1
C#CC1=NC(OS)=NC(N)C1 → NC1CC2=C=CN1C(OS)=N2: 55 ± 1